Computed activation energies (electronic energies, gas phase; closed-shell steps only; from a machine-learned potential)

Reactant: CC1=C(C)C(O)=NC(O)CO1
Product: CC1=C(C)C(=O)NC(O)CO1
Barrier: 31 ± 1 kcal/mol

Reactant: CC1=C(C)C(O)=NC(O)CO1
Product: CC1=C(O)N=C(O)COC1C
Barrier: 34 ± 1 kcal/mol

Reactant: CC1=C(C)C(O)=NC(O)CO1
Product: CC1=C(O)N=CCOC1(C)O
Barrier: 44 ± 1 kcal/mol

Reactant: CC1=C(C)C(O)=NC(O)CO1
Product: CC(=O)/C(C)=C(/O)N1CC1O
Barrier: 64 ± 1 kcal/mol

Reactant: CC1=C(C)C(O)=NC(O)CO1
Product: CC(=O)/C(C)=C(O)\N=C(/C)O
Barrier: 71 ± 1 kcal/mol

Reactant: C=C1OC(OC)N(C)C1=C
Product: C=C1OC(OC)[N+](=C)[C-]1C
Barrier: 51 ± 1 kcal/mol

Reactant: C=C1OC(OC)N(C)C1=C
Product: COC1OC2=C(CC2)N1C
Barrier: 67 ± 1 kcal/mol

Reactant: C=C1OC(OC)N(C)C1=C
Product: C=C1O[C@@H]2OC[C@@]1(C)N2C
Barrier: 78 ± 2 kcal/mol

Reactant: FC1CCNN1
Product: C1=NNCC1.F
Barrier: 42 ± 1 kcal/mol

Reactant: FC1CCNN1
Product: N=NCCCF
Barrier: 79 ± 2 kcal/mol

Reactant: FC1CCNN1
Product: C=NNC(C)F
Barrier: 115 ± 1 kcal/mol

Reactant: C=CN(B(O)O)C(=O)O
Product: C/C=N/B(O)O.O=C=O
Barrier: 31 ± 1 kcal/mol

Reactant: C=CN(B(O)O)C(=O)O
Product: C=CN=C=O.OB(O)O
Barrier: 38 ± 1 kcal/mol

Reactant: C=CN(B(O)O)C(=O)O
Product: C/C=N/C(=O)O.O=BO
Barrier: 48 ± 1 kcal/mol

Reactant: C=CN(B(O)O)C(=O)O
Product: C=CNB(O)O.O=C=O
Barrier: 54 ± 1 kcal/mol

Reactant: C=CN(B(O)O)C(=O)O
Product: O=C(O)/N=C/CB(O)O
Barrier: 57 ± 1 kcal/mol

Reactant: C=CN(B(O)O)C(=O)O
Product: C/C=N\C(=O)O.O=BO
Barrier: 66 ± 1 kcal/mol